Isomers, calculated energies in kcal/mol (gas phase, no zero-point energy; best shapes found; ±0.6 kcal/mol)

isomer,energy
C=CC(CO)CC(=O)/C=C/C,0.0
CC=C=C1C[C@H](CO)[C@H](C)O1,15.3
C=CC(CO)CC(O)=C=CC,26.8

isomer,energy
C=CC(=C)C(N)(F)Cl,0.0
N/C(F)=C1\CC1CCl,18.4
N[C@](F)(Cl)[C@@]12C[C@@H]1C2,23.5

isomer,energy
CC[C@H](C)[C@H]1SC1=O,0.0
CC[C@H](C)[C@@H]1SC1=O,0.5
CCC(C)C(=S)C=O,1.4
CCC(C)C(S)=C=O,4.1
C[C@H]1[C@H](C)C1(S)C=O,7.2
CCC(C)C([S-])=C=[OH+],50.1

isomer,energy
CS/N=C(/C)C(C)F,0.0
CC/C(=[NH+]\[S-])C(C)F,4.7
C=C(NSC)C(C)F,6.5